Loss of ethylene, calculated (gas phase, electronic energies; products apart; closed-shell steps only)

barrier, reaction energy in kcal/mol
C=C[C@H](C)[C@H](CC)N(C)C>>C/C=C(/CC)N(C)C.C=C  71.3 ± 2.1  +20.9 ± 0.7
CCC1NN=C=C1Br>>Brc1cn[nH]c1.C=C  40.7 ± 0.6  -56.5 ± 0.6
CCOC(C)(F)C(C)(N)N>>C=C.CC(N)(N)C(C)(O)F  67.8 ± 0.7  +17.0 ± 0.7
C=CC(=C=CO)CC>>C=C.C=CC#CCO  61.8 ± 0.4  +31.3 ± 0.3
CCSC(=S)OC#CC=O>>C=C.O=CC#COC(=S)S  48.8 ± 0.7  +29.8 ± 0.7
SCCS>>C=C.SS  86.8 ± 2.0  +22.0 ± 0.3
C=CC(O)(CC)SCN>>C/C=C(\O)SCN.C=C  66.9 ± 0.6  +24.1 ± 0.6
C=C(C(CC)ON)N(C)C>>C/C(=C\ON)N(C)C.C=C  62.8 ± 0.7  +28.0 ± 0.7
CCC(F)C(=O)OSOC>>C=C.COSO/C(O)=C\F  73.2 ± 0.7  +56.3 ± 0.7
C=C[C@](N)(CC)[C@@H](S)SC>>C=C.CCC(=N)C(S)SC  96.7 ± 0.7  +16.6 ± 0.7